Isomers, calculated energies in kcal/mol (gas phase, no zero-point energy; best shapes found; machine-learned potential, ±0.6 kcal/mol)

| isomer | energy |
|---|---|
| CC/C(O)=C1\CCCS1 | 0.0 |
| C=C(SCC)/C(O)=C/C | 18.0 |
| CCSC1=C(O)C(C)C1 | 22.4 |
| C/C=C([O-])/C(C)=[S+]\CC | 47.5 |
| C/C=C(\O)[C-](C)/[S+]=C/C | 49.2 |

| isomer | energy |
|---|---|
| CC(=O)C(CO)PCCCl | 0.0 |
| CC(=O)C(CCl)PCCO | 0.2 |
| C[C@@]1(O)[C@H](CO)P[C@H]1CCl | 6.7 |

| isomer | energy |
|---|---|
| C/C=C/N=C(\C)CS | 0.0 |
| C=C(CS)/N=C/CC | 2.8 |
| C=C(CS)N/C=C/C | 5.2 |
| C=C1CSN1CCC | 19.5 |

| isomer | energy |
|---|---|
| C/C=C(/F)CC/C(C)=N/C | 0.0 |
| C=N[C@@]1(C)CC[C@@]1(F)CC | 2.8 |
| C=NC(C)(CC)/C(F)=C/C | 4.5 |